Lowest calculated barriers found (gas phase, electronic energies; relative to the pair in contact; products in contact)

{"reactant": "C=[O+]C.CF", "reactions_kcal_mol": [{"product": "C[O+](C)CF", "barrier": 41.4, "reaction_energy": -8.4, "error": 0.4}, {"product": "C.C/[O+]=C\\F", "barrier": 60.3, "reaction_energy": -3.1, "error": 0.4}, {"product": "C/C=[O+]\\C.F", "barrier": 88.6, "reaction_energy": -26.0, "error": 0.4}]}

{"reactant": "C=[O+]C.O=C(O)CF", "reactions_kcal_mol": [{"product": "C=O.C[OH+]C(=O)CF", "barrier": 37.1, "reaction_energy": 27.1, "error": 0.6, "type": "substitution at carbon"}, {"product": "C=O.COC(=[OH+])CF", "barrier": 58.2, "reaction_energy": 8.2, "error": 0.6, "type": "substitution at carbon"}]}

{"reactant": "C=[O+]C.FCc1ccc(Cl)cc1", "reactions_kcal_mol": [{"product": "C[O+]1C[C@@H]2C=C(CF)[C@H]1C=C2Cl", "barrier": 15.0, "reaction_energy": 12.7, "error": 0.9, "type": "[4+2] cycloaddition"}, {"product": "C=[O+]CC1CC(CF)=CC=C1Cl", "barrier": 23.4, "reaction_energy": 11.6, "error": 0.9, "type": "addition"}]}

{"reactant": "C=[O+]C.CSCF", "reactions_kcal_mol": [{"product": "C=[S+]C.COCF", "barrier": 5.6, "reaction_energy": -6.5, "error": 0.5, "type": "halogen transfer"}, {"product": "C=O.C=[S+]C.CF", "barrier": 27.5, "reaction_energy": 6.3, "error": 0.5, "type": "loss of fluoromethane"}]}

{"reactant": "CN(C)CF.O=N[O-]", "reactions_kcal_mol": [{"product": "CN(C)CON=O.[F-]", "barrier": 24.4, "reaction_energy": 16.2, "error": 0.6, "type": "substitution at carbon"}, {"product": "CN(CF)CN=O.[OH-]", "barrier": 66.4, "reaction_energy": 35.9, "error": 0.6}, {"product": "CN(CF)CN([O-])O", "barrier": 66.4, "reaction_energy": 25.2, "error": 0.6, "type": "addition"}, {"product": "C/N=C/F.O=NO.[CH3-]", "barrier": 88.4, "reaction_energy": 60.4, "error": 0.6}, {"product": "C=NC.CON=O.[F-]", "barrier": 89.4, "reaction_energy": 32.6, "error": 0.6, "type": "loss of fluoride"}]}

{"reactant": "CF.O=N[O-]", "reactions_kcal_mol": [{"product": "CON=O.[F-]", "barrier": 26.6, "reaction_energy": 15.2, "error": 0.4, "type": "substitution at carbon"}]}

{"reactant": "O=C(O)CCF.O=N[O-]", "reactions_kcal_mol": [{"product": "O=NO.[O-]/C(O)=C\\CF", "barrier": 15.7, "reaction_energy": 11.6, "error": 0.6, "type": "hydrogen transfer between molecules"}, {"product": "O=NOCCF.O=[C-]O", "barrier": 68.1, "reaction_energy": 52.4, "error": 0.7, "type": "substitution at carbon"}]}

{"reactant": "FCc1cccs1.O=[N+]=O", "reactions_kcal_mol": [{"product": "C=C1C=CC=[S+]1.O=[N+]([O-])F", "barrier": 14.7, "reaction_energy": 2.6, "error": 0.8, "type": "halogen transfer"}, {"product": "O=[N+]([O-])C1=CC(CF)=[S+]C1", "barrier": 81.5, "reaction_energy": -21.4, "error": 0.8, "type": "addition"}]}